Easiest reactions found, calculated (gas phase, no zero-point energy; reactants and products apart; closed-shell steps only; from a machine-learned potential)

From CCCNC(C)(CC)CN
1. CCC/N=C(\C)CC.[CH2-][NH3+]; Ea = 294 ± 3 kJ/mol, energy change 340 ± 3 kJ/mol
2. CC.CCC/N=C(/C)CN; Ea = 431 ± 3 kJ/mol, energy change 71 ± 3 kJ/mol

From N=C1C[C@@H]2C=C[C@@]1(O)C2
1. N[C]CC1C=CC(=O)C1; Ea = 194 ± 3 kJ/mol, energy change 123 ± 3 kJ/mol
2. CC1C=CC(=O)C(=N)C1; Ea = 371 ± 3 kJ/mol, energy change -19 ± 3 kJ/mol
3. OC1=C[C@H]2N=CC[C@H]2C1; Ea = 400 ± 9 kJ/mol, energy change -29 ± 3 kJ/mol
4. C[C@@H]1C=C[C@](O)(C#N)C1; Ea = 401 ± 3 kJ/mol, energy change -19 ± 3 kJ/mol

From C=NC(S)=C=C=C(CN)CO
1. C=[NH+]C([S-])=C=C=C(CN)CO; Ea = 134 ± 3 kJ/mol, energy change 46 ± 9 kJ/mol
2. C=NC(=S)C=C=C(CN)CO; Ea = 187 ± 3 kJ/mol, energy change -68 ± 3 kJ/mol

From NC=C=NC(C=O)PCN
1. N/C=C/N=C/C=O.NC=P; Ea = 147 ± 3 kJ/mol, energy change -18 ± 3 kJ/mol
2. N=C[C]NC(C=O)PCN; Ea = 187 ± 3 kJ/mol, energy change 80 ± 3 kJ/mol
3. N=C/C=N/C(C=O)PCN; Ea = 214 ± 3 kJ/mol, energy change -72 ± 3 kJ/mol
4. NC=C=N[C@@H]1[C@@H](O)P1CN; Ea = 228 ± 9 kJ/mol, energy change 37 ± 3 kJ/mol
5. C=O.NC=C=N/C=P\CN; Ea = 259 ± 3 kJ/mol, energy change 125 ± 3 kJ/mol

From CC1(Br)CC1=C=S
1. C=C(Br)CC#CS; Ea = 153 ± 2 kJ/mol, energy change 7 ± 2 kJ/mol
2. CC(=C=C=S)CBr; Ea = 170 ± 9 kJ/mol, energy change -33 ± 2 kJ/mol
3. C=C1C(=S)C1(C)Br; Ea = 176 ± 9 kJ/mol, energy change 34 ± 2 kJ/mol
4. CC1=C(C(=S)Br)C1; Ea = 191 ± 2 kJ/mol, energy change 29 ± 2 kJ/mol

From CCB1C=CCCO1
1. B1C=CCCO1.C=C; Ea = 232 ± 2 kJ/mol, energy change 148 ± 2 kJ/mol
2. CC[BH-]1C=CCC=[O+]1; Ea = 263 ± 2 kJ/mol, energy change 185 ± 2 kJ/mol
3. CC[B-]1=CC=CC[OH+]1; Ea = 289 ± 2 kJ/mol, energy change 227 ± 2 kJ/mol
4. C#CCCOBCC; Ea = 372 ± 2 kJ/mol, energy change 185 ± 2 kJ/mol

From C=C1CC[Si@@H]1S[C@H](C)NO
1. C=C1CC[SiH]1SC(C)=N.O; Ea = 262 ± 3 kJ/mol, energy change -119 ± 3 kJ/mol
2. C=C1CC[SiH]1SCC.N=O; Ea = 452 ± 3 kJ/mol, energy change 128 ± 3 kJ/mol

From CC1=[O+]CC=[BH-]1.CCN(C)Cl
1. CN(Cl)CCC1(C)[BH-]=CC[OH+]1; Ea = 318 ± 3 kJ/mol, energy change 90 ± 3 kJ/mol
2. C[C@@H](N(C)Cl)[C@@]1(C)[BH-]=CC[OH+]1; Ea = 343 ± 3 kJ/mol, energy change 66 ± 3 kJ/mol